Calculated reactions, lowest barriers found (gas phase, electronic energies; reactants and products apart; closed-shell steps only)

Reactions of CCCOC(C)=C(C)C
→ C=CC.CC(=O)C(C)C: ΔE = 10 ± 2 kJ/mol; barrier 188 ± 2 kJ/mol
→ CCCC(C)(C)C(C)=O: ΔE = -90 ± 2 kJ/mol; barrier 311 ± 9 kJ/mol
→ C=C=C(C)C.CCCO: ΔE = 125 ± 2 kJ/mol; barrier 322 ± 2 kJ/mol
→ CC=C(C)C.CCC=O: ΔE = 23 ± 2 kJ/mol; barrier 410 ± 2 kJ/mol
→ C[C-]1[OH+]CCCC1(C)C: ΔE = 275 ± 2 kJ/mol; barrier 478 ± 2 kJ/mol
Reactions of CC(C)(CN)C(=O)C(=N)S
→ CC(C)(CN)C1(O)NC1=S: ΔE = 95 ± 3 kJ/mol; barrier 144 ± 3 kJ/mol
→ CC(C)(CN)C(=O)C#N.S: ΔE = 42 ± 3 kJ/mol; barrier 259 ± 3 kJ/mol
→ C=N.CC(C)C(=O)C(=N)S: ΔE = 85 ± 3 kJ/mol; barrier 407 ± 3 kJ/mol
Reactions of [BH3-]/[NH+]=C(\C)C#CC
→ BNC(C)C#CC: ΔE = -102 ± 2 kJ/mol; barrier 117 ± 2 kJ/mol
→ BN=C(C)C#CC.[H][H]: ΔE = 118 ± 2 kJ/mol; barrier 202 ± 2 kJ/mol
→ BNC(C)=C=CC: ΔE = -110 ± 2 kJ/mol; barrier 203 ± 2 kJ/mol
→ [BH3-][NH2+]C(C)=C=C=C: ΔE = 83 ± 2 kJ/mol; barrier 326 ± 2 kJ/mol
Reactions of C=C(C)C(Cl)CN
→ C=C(C)/C=C\N.Cl: ΔE = 50 ± 2 kJ/mol; barrier 215 ± 2 kJ/mol
→ C=C(C)/C=C/N.Cl: ΔE = 42 ± 2 kJ/mol; barrier 217 ± 2 kJ/mol
→ C=C(C)[C-](Cl)C[NH3+]: ΔE = 239 ± 2 kJ/mol; barrier 262 ± 2 kJ/mol
→ CC1(C)NCC1Cl: ΔE = 22 ± 2 kJ/mol; barrier 290 ± 9 kJ/mol
Reactions of CNC(COC)C(=N)O
→ CNC(COC)C(N)=O: ΔE = -60 ± 3 kJ/mol; barrier 176 ± 3 kJ/mol
→ C/N=C\COC.N[C]O: ΔE = 217 ± 3 kJ/mol; barrier 275 ± 3 kJ/mol
→ C=N.COC/C=C(/N)O: ΔE = 109 ± 3 kJ/mol; barrier 279 ± 3 kJ/mol
→ CNC(C#N)COC.O: ΔE = 45 ± 3 kJ/mol; barrier 282 ± 3 kJ/mol
→ CN/C(COC)=C(/N)O: ΔE = 58 ± 3 kJ/mol; barrier 308 ± 3 kJ/mol
→ COCC1C(=N)N1C.O: ΔE = 182 ± 3 kJ/mol; barrier 345 ± 3 kJ/mol
→ C/N=C/COC.O.[C-]#[NH+]: ΔE = 204 ± 3 kJ/mol; barrier 362 ± 3 kJ/mol
→ CNC(=C=N)COC.O: ΔE = 154 ± 3 kJ/mol; barrier 375 ± 3 kJ/mol
Reactions of CSN=C=N.NSC1CN1
→ CSNC(=N)N1CC1SN: ΔE = -112 ± 3 kJ/mol; barrier 254 ± 3 kJ/mol